Calculated reactions (electronic energies, gas phase; relative to separate molecules; closed-shell steps only)

Start: CC[C@@H](C)[C@H](CC)NN
1. C/C=C\C(C)CC.NN; Ea = 75 ± 1 kcal/mol
2. CCC(=N)C(C)CC.N; Ea = 75 ± 1 kcal/mol  (loss of ammonia)
3. CCC(C)C=N.CCN; Ea = 96 ± 2 kcal/mol
Start: FC12C(=S)CN=C1C=NC2=S
1. F[C@@]12C(=S)C=N[C@@]13C=N[C@]32S; Ea = 53 ± 1 kcal/mol
2. FC12C(=S)C=[NH+]C1=CN=C2[S-]; Ea = 58 ± 1 kcal/mol  ([1,2] hydrogen shift)
3. F/C1=C([S-])/N=C\C#[N+]CC1=S; Ea = 62 ± 2 kcal/mol  (ring opening)
4. FC12C(=S)N=CC1=NC=C2S; Ea = 63 ± 1 kcal/mol  ([1,3] hydrogen shift)
5. F.S=c1cnc2cnc(=S)c1=2; Ea = 64 ± 2 kcal/mol  (loss of hydrogen fluoride)
6. FC12C(=S)C=NC1=CNC2=S; Ea = 79 ± 1 kcal/mol  ([1,5] hydrogen shift)
Start: N=C(Cl)C1=CC1.N[SiH](O)CCl
1. Cl.N=C(N[SiH](O)CCl)C1=CC1; Ea = 24 ± 1 kcal/mol
2. N/C(Cl)=C1/C[C@@H]1[Si@](N)(O)CCl; Ea = 38 ± 1 kcal/mol  (addition)
3. N[Si@@H](CCl)O[C@@](N)(Cl)C1=CC1; Ea = 40 ± 1 kcal/mol  (addition)
Start: C=C(OC)C(O)(S)Cl
1. C=C(OC)C(=O)S.Cl; Ea = 22 ± 1 kcal/mol  (loss of hydrogen chloride)
2. C=C(OC)C(O)=S.Cl; Ea = 29 ± 1 kcal/mol  (loss of hydrogen chloride)
3. COC(C)(Cl)C(O)=S; Ea = 40 ± 1 kcal/mol
4. C=C(OC)C(=O)Cl.S; Ea = 43 ± 1 kcal/mol  (loss of hydrogen sulfide)
5. C=C(OC)C(=S)Cl.O; Ea = 44 ± 1 kcal/mol  (loss of water)
6. COC(C)(Cl)C(=O)S; Ea = 45 ± 1 kcal/mol
Start: CN1C(=O)[C@@H]1[C@H](F)CO
1. C/N=C\C(F)CO.[C-]#[O+]; Ea = 40 ± 1 kcal/mol  (retro-[2+1] cycloaddition)
2. CN1[C@H]2[C@H](F)CO[C@]21O; Ea = 45 ± 1 kcal/mol
3. C=N/C(O)=C/C(F)CO; Ea = 49 ± 1 kcal/mol
4. CN1CC(F)COC1=O; Ea = 51 ± 1 kcal/mol
5. C/N=C(/C=O)C(F)CO; Ea = 65 ± 1 kcal/mol
6. CN1C(=O)/C1=C\CO.F; Ea = 68 ± 1 kcal/mol  (loss of hydrogen fluoride)
7. C/N=C/C(=O)C(F)CO; Ea = 71 ± 1 kcal/mol
Start: CC1[SiH2]CC=C1O
1. CC1[SiH2]CCC1=O; Ea = 60 ± 1 kcal/mol  ([1,3] hydrogen shift)
2. C/C=C(O)/C=C\[SiH3]; Ea = 75 ± 1 kcal/mol
3. C.OC1=C[SiH2]C=C1; Ea = 78 ± 2 kcal/mol  (loss of methane)
4. CC[SiH2]CC=C=O; Ea = 82 ± 1 kcal/mol
5. CC1=C=CC[SiH2]1.O; Ea = 93 ± 1 kcal/mol  (loss of water)
Start: CSC1=C(N=O)OCO1
1. CSC(=O)C1=NOCO1; Ea = 33 ± 1 kcal/mol  ([1,5] shift of a group)
2. CSC(=O)C1(N=O)CO1; Ea = 38 ± 2 kcal/mol  ([1,3] shift of a group)
3. CSC(C#[N+][O-])OC=O; Ea = 72 ± 2 kcal/mol
Start: C/C=c1\occ\c1=C/Br
1. C[C@@H]1C2=C(C=CO2)[C@H]1Br; Ea = 46 ± 1 kcal/mol  (ring closure (ring of 4))
2. C=Cc1occc1CBr; Ea = 65 ± 1 kcal/mol  ([1,5] hydrogen shift)
3. C/C=C1\C(=C/C=O)C1Br; Ea = 65 ± 1 kcal/mol  ([1,5] shift of a group)
Start: C1=C2COCN=C2C1
1. C=CC1=C=NCOC1; Ea = 41 ± 1 kcal/mol  (ring opening)
2. C=NC12CC=C1CO2; Ea = 67 ± 1 kcal/mol  ([1,3] shift of a group)
3. C1=NC2=C(CC2)CO1; Ea = 74 ± 1 kcal/mol  ([1,5] hydrogen shift)
4. C1=C2[C@@H]3C[C@@]23NCO1; Ea = 87 ± 1 kcal/mol
5. C1=C2COCNC2=C1; Ea = 87 ± 1 kcal/mol  ([1,3] hydrogen shift)
6. C=NC1CC=C1C=O; Ea = 97 ± 1 kcal/mol
Start: F[C@@H](Cl)[C@]1(Cl)CN1
1. [CH2-]/[NH+]=C(/Cl)C(F)Cl; Ea = 43 ± 1 kcal/mol  (ring opening)
2. Cl.FC(Cl)C1=NC1; Ea = 52 ± 1 kcal/mol  (loss of hydrogen chloride)
3. N=C(CCl)C(F)Cl; Ea = 57 ± 1 kcal/mol
4. FC1NCC1(Cl)Cl; Ea = 63 ± 1 kcal/mol
5. F[C-](Cl)C1(Cl)C[NH2+]1; Ea = 67 ± 1 kcal/mol  ([1,3] hydrogen shift)
Start: C=C1ON(O)C1=C.O=C1CCNN1
1. C=C1ON(O)C1COC1=NNCC1; Ea = 39 ± 1 kcal/mol  (addition)
Start: N=C=CCCCS
1. N#CCCCCS; Ea = 33 ± 1 kcal/mol
2. N=C[C@@H]1CC[C@@H]1S; Ea = 54 ± 2 kcal/mol
3. C#CN.C=CCS; Ea = 64 ± 1 kcal/mol
4. N#C/C=C\CCS.[H][H]; Ea = 68 ± 1 kcal/mol  (loss of hydrogen)
5. C=CCC=C=N.S; Ea = 73 ± 1 kcal/mol  (loss of hydrogen sulfide)